Isomers, calculated energies in kJ/mol (gas phase, no zero-point energy; best shapes found)

C=C=C/C(Cl)=N/C < CC#C/C(Cl)=N/C < C=C=C=C(Cl)NC
0, 7 ± 2, 70 ± 2

CNC1=NCC(F)O1 < CC1=NCC(F)ON1 < C=C1NCC(F)ON1
0, 164 ± 2, 226 ± 2

CNOCC(C)=S < C=C(S)CONC < C[N-]OCC(C)=[SH+] < C=C(S)[CH-]O[NH2+]C
0, 7 ± 2, 177 ± 9, 258 ± 2

O=CCCC(=O)SSF < O=C(CC1CO1)SSF < FSCC1COOC1=S < FSS[C@@]12C[C@@H]1COO2
0, 99 ± 3, 286 ± 3, 343 ± 3

[O-][NH+]1CP1CCO < [O-][NH+]1CPCCO1 < C1CPCNOO1 < O=[NH+]CPCC[O-]
0, 38 ± 2, 106 ± 2, 118 ± 2

C[C@@H]1CNCC[C@@H](N)O1 < C=C[C@@H](N)O[C@H](C)CN < C=CC(N)O[C-](C)C[NH3+]
0, 38 ± 3, 315 ± 3